Loss of acetaldehyde, calculated (electronic energies, gas phase; products apart; closed-shell steps only; ±3 kJ/mol)

(barrier, reaction energy; kJ/mol)
C[C@H](O)[C@](N)(C=O)N=O → CC=O.N/C(C=O)=N\O: 103, -56
CC[C@H](S)CN(CN)[C@@H](C)O → CC=O.CCC(S)CNCN: 169, 50
C=NC(C)(OCC)/C(O)=C/C → C/C=C(O)/C(C)=N/C.CC=O: 186, 25
C=COC(C)(C)CCSC → C=C(C)CCSC.CC=O: 191, 33
CCC/N=N/COCC → C=NNCCC.CC=O: 194, 28
CC(O)ON(O)CC=O → CC=O.O=CCN(O)O: 210, 65